Loss of methanethiol: 10 computed examples (gas phase, electronic energies; products apart; closed-shell steps only; from a machine-learned potential)

barrier, reaction energy in kcal/mol
- CS[C@]1(N)C(C)=C[C@@H](C)N1C → CS.Cc1cc(C)n(C)c1N: 24.6 ± 0.8, +1.7 ± 0.8
- CSC(S)C(O)=S → CS.OC(=S)C=S: 35.6 ± 0.5, +20.3 ± 0.5
- CSC(Cl)=C=C(C)P → CC(=P)C#CCl.CS: 49.3 ± 0.6, +27.1 ± 0.6
- CSC(C)SC → C=CSC.CS: 64.7 ± 0.4, +23.7 ± 0.4
- CSC(=N)C(C)F → CC(F)C#N.CS: 65.0 ± 0.5, +15.3 ± 0.5
- COC(=O)C(C)C(C)(C)SC → C=C(C)C(C)C(=O)OC.CS: 65.1 ± 0.8, +22.8 ± 0.8
- BNC(C)SC → BN=CC.CS: 65.2 ± 0.4, +28.6 ± 0.4
- BNC(C)SC → BNC=C.CS: 66.5 ± 2.0, +23.0 ± 0.4
- COC(=O)C(C)C(C)(C)SC → COC(=O)C(C)=C(C)C.CS: 68.2 ± 0.8, +21.8 ± 0.8
- N=C(CS)C1CCCC=N1 → CS.N#CC1CCCC=N1: 96.9 ± 0.7, +9.5 ± 0.7